Calculated reactions and barriers (electronic energies, gas phase; relative to separate molecules; from a machine-learned potential, ±0.8 kcal/mol)

reactant: C[B-:2](=C=O)[C:3]#[O+].C[NH:1]C(=O)SN
product: C[N:1](C(=O)SN)[C:3](=O)[BH-:2](C)C#[O+]
bonds: broken N1–H4; formed N1–C3, H4–B2
barrier: 43 kcal/mol
reaction energy: -16 kcal/mol